Computed reactant, transition state and product (gas phase, electronic energies; ±0.5 kcal/mol)

C[C@@]1(F)OC[C@@H]2CN21 → C=C1OCC2CN12.F (loss of hydrogen fluoride)

Reactant (Å):
C -0.98 -1.57 -1.19
C -0.20 -0.85 -0.13
F -0.11 -1.68 0.97
O 1.09 -0.57 -0.58
C 1.48 0.75 -0.20
C 0.21 1.42 0.27
C -0.35 0.93 1.54
N -0.85 0.40 0.26
H -0.42 -2.46 -1.50
H -1.94 -1.87 -0.79
H -1.13 -0.91 -2.04
H 2.24 0.71 0.57
H 1.89 1.24 -1.09
H -0.06 2.39 -0.13
H -1.08 1.52 2.08
H 0.27 0.28 2.14

Transition state (Å), 44.1 kcal/mol above it:
C -1.06 -1.64 -0.88
C -0.30 -0.44 -0.75
F 0.14 -1.57 1.40
O 0.97 -0.44 -1.01
C 1.58 0.63 -0.21
C 0.40 1.51 0.14
C -0.56 1.04 1.17
N -0.79 0.74 -0.29
H -0.64 -2.35 -1.58
H -0.73 -1.95 0.21
H -2.12 -1.49 -0.96
H 2.02 0.12 0.65
H 2.32 1.12 -0.83
H 0.41 2.54 -0.16
H -1.28 1.76 1.55
H -0.31 0.15 1.73

Product (Å), at 14.5 kcal/mol:
C -1.02 -1.41 -1.24
C -0.26 -0.44 -0.73
F -0.97 -2.31 1.64
O 1.09 -0.55 -0.62
C 1.64 0.75 -0.34
C 0.46 1.55 0.14
C -0.36 0.95 1.21
N -0.76 0.78 -0.22
H -0.57 -2.30 -1.66
H -1.00 -2.07 0.74
H -2.09 -1.26 -1.30
H 2.42 0.62 0.40
H 2.06 1.17 -1.25
H 0.43 2.61 -0.06
H -1.04 1.57 1.77
H 0.02 0.07 1.71

Bond lengths, start to saddle to product (Å; atoms in order): C1–H10 1.09, 1.18, 2.09; C2–F3 1.39, 2.47, 3.10; F3–H10 2.55, 1.52, 0.93


C=CC(F)COC → C=C/C=C\OC.F (loss of hydrogen fluoride)

Reactant (Å):
C -1.24 0.90 -2.32
C -1.11 0.10 -1.26
C 0.13 -0.70 -1.02
F -0.22 -2.05 -0.92
C 0.86 -0.30 0.24
O -0.05 -0.27 1.31
C 0.60 -0.00 2.54
H -2.13 1.50 -2.46
H -0.46 0.99 -3.06
H -1.88 0.01 -0.52
H 0.81 -0.61 -1.86
H 1.31 0.69 0.09
H 1.66 -1.03 0.43
H -0.16 -0.01 3.31
H 1.09 0.97 2.51
H 1.35 -0.77 2.76

Transition state (Å), 59.9 kcal/mol above it:
C -1.64 0.07 -2.41
C -1.11 -0.03 -1.19
C 0.31 0.05 -0.99
F 0.80 -1.91 -0.82
C 0.91 0.28 0.27
O 0.06 0.58 1.32
C 0.58 0.15 2.56
H -2.71 0.09 -2.57
H -1.00 0.15 -3.29
H -1.73 -0.11 -0.30
H 0.95 0.10 -1.87
H 1.87 0.80 0.28
H 1.12 -0.96 0.11
H -0.13 0.45 3.32
H 1.55 0.63 2.76
H 0.71 -0.93 2.58

Product (Å), at 0.3 kcal/mol:
C -1.65 0.17 -2.51
C -1.15 0.24 -1.27
C 0.27 0.38 -0.99
F 0.83 -2.54 0.07
C 0.80 0.49 0.24
O 0.04 0.51 1.35
C 0.73 0.15 2.54
H -2.71 0.06 -2.68
H -1.00 0.20 -3.38
H -1.81 0.20 -0.41
H 0.96 0.43 -1.83
H 1.87 0.59 0.39
H 0.68 -1.69 -0.27
H 0.05 0.32 3.36
H 1.62 0.78 2.66
H 1.03 -0.90 2.51

Changing bonds at start, saddle and product (Å; atoms numbered as listed): C3–F4 1.39, 2.02, 3.16; C5–H13 1.10, 1.26, 2.24; F4–H13 2.53, 1.37, 0.93